Calculated relative energies of isomers, kJ/mol (gas phase, electronic energies; best shapes found; ±2 kJ/mol)

isomer,energy
O=CCCC(=O)CCl,0
O=C/C=C/C(O)CCl,53
O/C=C\[C@H]1[C@H](O)[C@H]1Cl,132
O[C@H](CCl)[C@H]1C=CO1,156

isomer,energy
CB1CN(C)C1,0
C[BH-]1C=[N+](C)C1,18
C=BCN(C)C,83

isomer,energy
CN1CCCNC1F,0
CN[C@H]1CCN[C@H]1F,29
CNCCC/N=C\F,76

isomer,energy
C=C/N=C(/N)C=C,0
C=C/N=C(\N)C=C,0
C/C=N\CC=C=N,75
C=CN1CC=C1N,94
C/C=[N+]1/CC=C1[NH-],173
C=C[NH+]1CC=C1[NH-],227